Calculated reactions, lowest barriers found (gas phase, electronic energies; reactants and products apart; closed-shell steps only; from a machine-learned potential)

reaction, barrier, reaction energy (kJ/mol)
C=C=C(C(C)C)C(C)CN >> C=C=C(C(=C)C)C(C)C.N  289 ± 3  40 ± 3
C=C=C(C(C)C)C(C)CN >> C.C=C=C(/C=C/N)C(C)C  347 ± 9  53 ± 3
C=C=C(C(C)C)C(C)CN >> CC(C)C1=CC[C@H](N)[C@@H]1C  425 ± 3  -128 ± 3
O=CC1=CC1.O=CO >> O=COC1(C=O)CC1  107 ± 2  -172 ± 1
O=CC1=CC1.O=CO >> O=CC1(C(O)O)C=C1  180 ± 1  -28 ± 1
O=CC1=CC1.O=CO >> O=CC1=CC1OCO  190 ± 2  36 ± 1
FC1(F)[C@H]2C[C@H]21.NCC=S >> C=CC(F)(F)[C@H]1S[C@@H]1CN  145 ± 3  -229 ± 3
COCC1=CC1.NO >> COC[C-]1CC1[NH2+]O  140 ± 2  88 ± 2
COCC1=CC1.NO >> COCC1(ON)CC1  174 ± 2  -178 ± 2
COCC1=CC1.NO >> COC[C@H]1C[C@@H]1ON  189 ± 2  -170 ± 2
C=CC=C.ClCC1=CC1 >> ClC[C@]12CC=CC[C@H]1C2  61 ± 3  -301 ± 3
C1=C(c2ccncc2)C1.[SiH4] >> [SiH3]C1C=NC=CC1=C1CC1  153 ± 9  -65 ± 3
C1=C(c2ccncc2)C1.[SiH4] >> [SiH3]C1C=NCC=C1C1=CC1  175 ± 3  1 ± 3
C1=C(c2ccncc2)C1.[SiH4] >> [SiH3]C1C=C(C2=CC2)CC=N1  183 ± 3  3 ± 3
C1=C(c2ccncc2)C1.[SiH4] >> [SiH3]C1C/C1=C1\C=CN=CC1  186 ± 3  -65 ± 3
C1=C(c2ccncc2)C1.[SiH4] >> C=CC([SiH3])c1ccncc1  187 ± 3  -238 ± 3
C1=C(c2ccncc2)C1.[SiH4] >> [SiH3]C1C/C1=C1/C=CN=CC1  246 ± 3  -65 ± 3